Substituent effects on [R]C(=C)CC[O-] (ring closure (ring of 5)), calculated (electronic energies, gas phase; lowest routes found; machine-learned potential)

R = benzyl: C=C(CC[O-])Cc1ccccc1 → c1ccc(C[C-]2CCOC2)cc1

barrier, eV
C=C(CC[O-])[N+](=O)[O-] → [O-][N+]([O-])=C1CCOC1: 0.17 ± 0.02
C=C(C=O)CC[O-] → [O-]/C=C1\CCOC1: 0.18 ± 0.01
C=C(C#N)CC[O-] → N#C[C-]1CCOC1: 0.33 ± 0.02
C=C(CC[O-])C(=O)O → [O-]/C(O)=C1\CCOC1: 0.36 ± 0.01
C=C(CC[O-])C(=O)OC → CO/C([O-])=C1\CCOC1: 0.42 ± 0.02
C=C(CC[O-])S(C)(=O)=O → CS(=O)([O-])=C1CCOC1: 0.42 ± 0.03
C=C(CC[O-])C(F)(F)F → FC(F)(F)[C-]1CCOC1: 0.48 ± 0.03
C=C([SiH3])CC[O-] → [SiH3][C-]1CCOC1: 0.50 ± 0.02
C#CC(=C)CC[O-] → [CH-]=C=C1CCOC1: 0.51 ± 0.01
C=C(CC[O-])c1ccccc1 → c1ccc([C-]2CCOC2)cc1: 0.58 ± 0.02
C=C(CC[O-])P(C)C → CP(C)[C-]1CCOC1: 0.62 ± 0.02
C=C(CC[O-])c1ccc(F)cc1 → Fc1ccc([C-]2CCOC2)cc1: 0.64 ± 0.04
C=C(CC[O-])S(C)=O → C/S([O-])=C1/CCOC1: 0.64 ± 0.02
C=C(CC[O-])OC(F)(F)F → FC(F)(F)O[C-]1CCOC1: 0.65 ± 0.03
C=C(CC[O-])c1ccc(Cl)cc1 → Clc1ccc([C-]2CCOC2)cc1: 0.66 ± 0.04
C=C(CC[O-])c1ccc(C(F)(F)F)cc1 → FC(F)(F)c1ccc([C-]2CCOC2)cc1: 0.68 ± 0.05
C=C(S)CC[O-] → S[C-]1CCOC1: 0.70 ± 0.02
C=CC(=C)CC[O-] → [CH2-]/C=C1/CCOC1: 0.71 ± 0.01
C=C(CC[O-])OC(C)=O → CC(=O)O[C-]1CCOC1: 0.71 ± 0.02
C=C(CC[O-])c1ccncc1 → C1=CC(=C2CCOC2)C=C[N-]1: 0.72 ± 0.03
C=C(Cl)CC[O-] → Cl[C-]1CCOC1: 0.75 ± 0.02
C=C(CC[O-])SC → CS[C-]1CCOC1: 0.75 ± 0.02
C=C(CC[O-])C(F)F → FC(F)[C-]1CCOC1: 0.78 ± 0.03
C=C(CC[O-])c1ccc(C)cc1 → Cc1ccc([C-]2CCOC2)cc1: 0.82 ± 0.02
C=C(CC[O-])COC → COC[C-]1CCOC1: 0.83 ± 0.02
C=C(CC[O-])c1cccs1 → c1csc([C-]2CCOC2)c1: 0.84 ± 0.03
C=C(CC[O-])C(C)(C)C → CC(C)(C)[C-]1CCOC1: 0.94 ± 0.02
C=C(CC[O-])C1CO1 → C1C[C-](C2CO2)CO1: 0.95 ± 0.01
C=C(CC[O-])c1ccc(OC)cc1 → COc1ccc([C-]2CCOC2)cc1: 0.99 ± 0.02
C=C(CC[O-])CC(=O)O → O=C(O)C[C-]1CCOC1: 1.00 ± 0.02
C=CCC[O-] → [CH-]1CCOC1: 1.00 ± 0.01
C=C(CC[O-])C1CC1 → C1C[C-](C2CC2)CO1: 1.01 ± 0.01
C=CCC(=C)CC[O-] → C=CC[C-]1CCOC1: 1.05 ± 0.01
C=C(CC[O-])C1CCC1 → C1CC([C-]2CCOC2)C1: 1.06 ± 0.02
C=C(F)CC[O-] → F[C-]1CCOC1: 1.06 ± 0.02
C=C(CC#N)CC[O-] → N#CC[C-]1CCOC1: 1.06 ± 0.02
C=C(CC)CC[O-] → CC[C-]1CCOC1: 1.09 ± 0.01
C#CCC(=C)CC[O-] → C#CC[C-]1CCOC1: 1.10 ± 0.01
C=C(CC[O-])Oc1ccccc1 → c1ccc(O[C-]2CCOC2)cc1: 1.15 ± 0.02
C=C(C)CC[O-] → C[C-]1CCOC1: 1.16 ± 0.01
C=C(CC[O-])C(C)C → CC(C)[C-]1CCOC1: 1.17 ± 0.01
C=C(CC[O-])CC(C)=O → CC(=O)C[C-]1CCOC1: 1.22 ± 0.02
C=C(CC[O-])Cc1ccccc1 → c1ccc(C[C-]2CCOC2)cc1: 1.23 ± 0.02
C=C(CC[O-])OC → CO[C-]1CCOC1: 1.33 ± 0.01
C=C(CN)CC[O-] → NC[C-]1CCOC1: 1.39 ± 0.02
C=C(N)CC[O-] → N[C-]1CCOC1: 1.75 ± 0.02